Calculated reaction path (gas phase, no zero-point energy; from a machine-learned potential, ±0.6 kcal/mol)

C/C=C(\[SiH3])BC(=O)O → C/C=C(\[SiH3])BO.[C-]#[O+] (loss of carbon monoxide)

Start (Å)
C -2.375 0.385 -1.282
C -1.178 -0.444 -0.967
C -0.166 -0.131 -0.119
Si -0.145 1.488 0.820
B 0.939 -1.185 -0.001
C 2.154 -1.023 0.998
O 2.049 -1.358 2.158
O 3.296 -0.510 0.499
H -2.390 0.627 -2.346
H -2.406 1.314 -0.716
H -3.285 -0.181 -1.077
H -1.129 -1.398 -1.488
H 1.126 1.601 1.558
H -0.261 2.632 -0.107
H -1.269 1.562 1.776
H 0.871 -2.204 -0.615
H 3.929 -0.479 1.231

Saddle point (Å), 15.0 kcal/mol above the start
C -2.152 0.552 -1.392
C -1.013 -0.354 -1.053
C -0.079 -0.161 -0.099
Si -0.054 1.383 0.944
B 0.944 -1.316 0.103
C 1.787 -1.427 1.389
O 2.096 -1.579 2.507
O 2.724 -0.793 0.338
H -2.122 0.820 -2.449
H -2.152 1.467 -0.805
H -3.101 0.038 -1.224
H -0.966 -1.267 -1.644
H 1.239 1.428 1.668
H -0.149 2.606 0.122
H -1.136 1.408 1.949
H 1.008 -2.227 -0.655
H 2.887 0.116 0.623

Product (Å), -23.5 kcal/mol from the start
C -2.243 0.310 -1.102
C -0.900 -0.342 -1.140
C 0.208 0.024 -0.459
Si 0.198 1.499 0.680
B 1.473 -0.851 -0.700
C 1.089 -1.301 2.812
O 1.160 -2.280 3.366
O 2.667 -0.645 -0.091
H -2.524 0.651 -2.099
H -2.279 1.161 -0.425
H -3.002 -0.410 -0.789
H -0.830 -1.207 -1.798
H 1.555 1.672 1.250
H -0.142 2.744 -0.041
H -0.747 1.343 1.803
H 1.426 -1.772 -1.460
H 2.652 0.100 0.516

Bond lengths, start to saddle to product (Å; atoms in order): B5–C6 1.58, 1.54, 3.56; C6–O8 1.35, 1.54, 3.37; B5–O8 2.50, 1.87, 1.36


CC(=[NH2+])C=O → C=C(N)C=[OH+] ([1,4] hydrogen shift)

Start (Å)
C -0.103 0.020 -0.064
C 1.190 0.465 0.474
N -0.977 0.801 -0.577
C -0.526 -1.453 -0.058
O -1.598 -1.735 -0.515
H 1.331 1.539 0.392
H 1.259 0.162 1.521
H 1.991 -0.054 -0.057
H -0.838 1.801 -0.650
H -1.843 0.387 -0.922
H 0.177 -2.177 0.366

Saddle point (Å), 43.5 kcal/mol above the start
C -0.175 0.162 0.118
C 1.156 0.547 -0.005
N -1.268 0.893 0.023
C -0.249 -1.330 0.184
O 0.703 -1.865 -0.390
H 1.398 1.540 -0.352
H 1.882 0.096 0.667
H 1.278 -0.807 -0.646
H -1.207 1.899 0.037
H -2.170 0.490 -0.166
H -1.009 -1.926 0.680

Product (Å), 24.7 kcal/mol from the start
C -0.134 0.208 0.035
C 1.100 0.788 0.031
N -1.334 0.860 0.135
C -0.188 -1.217 0.179
O 0.719 -2.034 -0.176
H 1.213 1.862 0.030
H 2.000 0.203 0.147
H 1.468 -1.602 -0.624
H -1.309 1.865 0.102
H -2.136 0.462 -0.322
H -1.059 -1.700 0.612

Bond lengths, start to saddle to product (Å; atoms in order): C2–H8 1.09, 1.50, 2.50; O5–H8 3.99, 1.23, 0.97


[NH2+]=C(CCO)CC1CC1 → C=CC(=[NH2+])CC1CC1.O (loss of water)

Start (Å)
C 0.588 0.610 -0.098
C -0.046 0.654 1.244
N 0.219 1.429 -1.020
C 1.642 -0.405 -0.394
C 1.738 -0.843 -1.845
O 2.001 0.321 -2.627
C -1.028 -0.500 1.359
C -2.262 -0.309 2.189
C -2.374 -0.380 0.696
H -0.568 1.601 1.384
H 0.730 0.572 2.006
H 0.665 1.368 -1.940
H -0.474 2.140 -0.833
H 2.590 0.043 -0.079
H 1.476 -1.269 0.247
H 2.545 -1.567 -1.944
H 0.805 -1.314 -2.163
H 2.224 0.066 -3.524
H -0.581 -1.483 1.383
H -2.605 -1.153 2.766
H -2.405 0.652 2.660
H -2.601 0.539 0.172
H -2.803 -1.266 0.256

Saddle point (Å), 50.8 kcal/mol above the start
C 0.325 0.447 -0.323
C -0.125 0.549 1.102
N -0.341 1.163 -1.212
C 1.403 -0.388 -0.645
C 1.831 -0.657 -2.046
O 2.833 0.488 -2.146
C -1.076 -0.587 1.416
C -2.133 -0.380 2.460
C -2.520 -0.478 1.013
H -0.622 1.504 1.269
H 0.747 0.508 1.756
H -0.161 1.112 -2.198
H -1.069 1.787 -0.913
H 2.522 0.550 -0.988
H 1.714 -1.083 0.121
H 2.354 -1.597 -2.178
H 1.114 -0.500 -2.845
H 3.735 0.202 -2.355
H -0.633 -1.572 1.367
H -2.366 -1.210 3.107
H -2.188 0.592 2.927
H -2.845 0.430 0.525
H -3.021 -1.372 0.676

Product (Å), 3.9 kcal/mol from the start
C 0.664 0.104 0.252
C -0.194 0.208 1.464
N 0.689 1.086 -0.590
C 1.410 -1.127 0.037
C 2.218 -1.357 -1.006
O 2.046 1.369 -3.061
C -1.414 -0.677 1.289
C -2.684 -0.284 1.984
C -2.577 -0.158 0.491
H -0.507 1.242 1.619
H 0.387 -0.107 2.333
H 1.213 1.081 -1.471
H 0.158 1.919 -0.385
H 2.821 1.920 -3.195
H 1.283 -1.877 0.805
H 2.745 -2.296 -1.084
H 2.384 -0.634 -1.793
H 1.636 1.297 -3.926
H -1.206 -1.737 1.220
H -3.296 -1.076 2.385
H -2.673 0.624 2.567
H -2.505 0.842 0.085
H -3.123 -0.856 -0.123

Changing bonds at start, saddle and product (Å; atoms numbered as listed): C4–H14 1.09, 1.50, 4.66; C5–O6 1.43, 1.53, 3.42; O6–H14 2.63, 1.20, 0.96